Computed reactions, easiest found (gas phase, electronic energies; reactants and products apart; machine-learned potential, ±0.5 kcal/mol)

product, barrier, reaction energy (kcal/mol)

O.O=[N+]([O-])C1CN1
[O-][N+](O)(O)C1CN1	55	36
CC(=O)CC1CN1.O
CC(O)(O)CC1CN1	38	-12
CC(=O)O.CC1CN1	70	-9
C.O=C(O)CC1CN1	72	-11
C[Si](C)(C)C1CN1.O
C.C[Si](C)(O)C1CN1	50	-28
C=CCC1CN1.O
C[C@@H](O)C[C@H]1CN1	53	-16
C[C@@H](O)C[C@@H]1CN1	55	-18
OCCCC1CN1	59	-11
CC(C)C1(C)C[OH+]1
C[C+](C)C(C)CO	8	-6
C#CCC1(C)C[OH+]1
C=C1CC2(C)C[O+]12	23	-8
C#CCCC(C)=[OH+]	40	-22
CC1(C(=O)O)C[OH+]1
CC1(C(O)=[OH+])CO1	4	-2
CC1(O)COC1=[OH+]	32	-1
CC(=[OH+])CC(=O)O	34	-37
CCC(=[OH+])C(=O)O	36	-13
CC(O)(C#[O+])CO	37	1
CC1(C2CC2)C[OH+]1
C[C+](CO)C1CC1	1	-17
CC(=[OH+])CC1CC1	30	-31